Easiest reactions found, calculated (gas phase, electronic energies; products apart; closed-shell steps only)

From O=C1CCSC(=O)C1

| product | barrier (kcal/mol) | reaction energy (kcal/mol) | kind |
|---|---|---|---|
| O=C1C=C(O)SCC1 | 60.9 ± 0.6 | 8.2 ± 0.6 | [1,3] hydrogen shift |
| O=C1C=C(O)CCS1 | 61.9 ± 0.6 | 3.2 ± 0.6 | [1,3] hydrogen shift |
| O=C=CC(=O)CCS | 62.1 ± 0.6 | 21.5 ± 0.6 |  |
| O=C1CC(O)=CCS1 | 68.2 ± 0.6 | 10.0 ± 0.6 | [1,3] hydrogen shift |
| O=CCC(=O)CC=S | 71.2 ± 0.6 | 29.7 ± 0.6 |  |
| C=CC(=O)CC(O)=S | 75.8 ± 0.6 | 21.0 ± 0.6 |  |
| C=C(O)SCC=C=O | 76.5 ± 0.6 | 41.2 ± 0.6 |  |
| C=CC(=O)CC(=O)S | 77.9 ± 2.1 | 17.7 ± 0.6 |  |
| O=C1CCOC(=S)C1 | 81.9 ± 0.8 | 15.2 ± 0.6 | [1,3] shift of a group |


From CC1=CSCON1CCl

| product | barrier (kcal/mol) | reaction energy (kcal/mol) | kind |
|---|---|---|---|
| C/C(C=S)=N\CCl.C=O | 19.5 ± 0.6 | -2.6 ± 0.7 | retro-[4+2] cycloaddition |
| C/C(C=S)=N/CCl.C=O | 56.6 ± 2.2 | 0.2 ± 0.7 | retro-[4+2] cycloaddition |